Computed activation energies (gas phase, no zero-point energy; relative to separate molecules; from a machine-learned potential)

Reactant: CC/C=C/Cl.S=C=NC1CC1
Product: C/C=C/C(Cl)S/C=N\C1CC1
Barrier: 40.7 ± 0.8 kcal/mol

Reactant: CC/C=C/Cl.S=C=NC1CC1
Product: C/C=C/C(Cl)C(=S)NC1CC1
Barrier: 41.3 ± 0.8 kcal/mol

Reactant: CC/C=C/Cl.S=C=NC1CC1
Product: CCCC(Cl)C(=S)N=C1CC1
Barrier: 47.1 ± 0.8 kcal/mol

Reactant: CC/C=C/Cl.S=C=NC1CC1
Product: CCC(CCl)C1(N=C=S)CC1
Barrier: 85.0 ± 0.8 kcal/mol

Reactant: COB1CC=C1C
Product: C=C/C(C)=B\OC
Barrier: 33.9 ± 0.5 kcal/mol

Reactant: COB1CC=C1C
Product: C/C=C(/C)B1CO1
Barrier: 63.9 ± 0.5 kcal/mol

Reactant: COB1CC=C1C
Product: CC#CCBOC
Barrier: 87.4 ± 0.5 kcal/mol

Reactant: COB1CC=C1C
Product: COB1C=CC1C
Barrier: 92.1 ± 0.6 kcal/mol

Reactant: COB1CC=C1C
Product: COB1[C@@H]2C[C@]12C
Barrier: 96.5 ± 2.1 kcal/mol